Easiest reactions found, calculated (electronic energies, gas phase; products apart; from a machine-learned potential)

reaction, barrier, reaction energy (kJ/mol)
O[C@H]1CN2C[C@H]2S1 -> O=CCN1CC1S | 212 ± 2 | +48 ± 2
O[C@H]1CN2C[C@H]2S1 -> OC1CN=CCS1 | 233 ± 9 | -62 ± 2
O[C@H]1CN2C[C@H]2S1 -> OC1CN1CC=S | 257 ± 2 | +76 ± 2
O[C@H]1CN2C[C@H]2S1 -> C=NC[CH-]/[S+]=C/O | 259 ± 2 | +205 ± 2
O[C@H]1CN2C[C@H]2S1 -> C[C@@H]1N=C[C@H](O)S1 | 266 ± 2 | -90 ± 2
O[C@H]1CN2C[C@H]2S1 -> O/C=C/N1CC1S | 269 ± 2 | +88 ± 2
O[C@H]1CN2C[C@H]2S1 -> C1=CN2CC2S1.O | 292 ± 2 | +54 ± 2
O[C@H]1CN2C[C@H]2S1 -> CN1CC1SC=O | 399 ± 2 | +21 ± 2
C[C@H]1CC(O)=C[C@@H](S)C1 -> CC1C=C(O)C=CC1.S | 206 ± 3 | +89 ± 3
C[C@H]1CC(O)=C[C@@H](S)C1 -> C[C@H]1C=C(O)C[C@@H](S)C1 | 228 ± 3 | +3 ± 3
C[C@H]1CC(O)=C[C@@H](S)C1 -> CC1CC=CC(=O)C1.S | 228 ± 3 | +35 ± 3
C[C@H]1CC(O)=C[C@@H](S)C1 -> C[C@H]1CC(=O)C[C@@H](S)C1 | 254 ± 3 | -36 ± 3
C[C@H]1CC(O)=C[C@@H](S)C1 -> C[C@H]1C[C@H](O)[C@H]2S[C@H]2C1 | 274 ± 3 | +18 ± 3
C[C@H]1CC(O)=C[C@@H](S)C1 -> CC(C)C/C(O)=C\C=S | 343 ± 3 | +53 ± 3
C[C@H]1CC(O)=C[C@@H](S)C1 -> CC(C)CC(S)C=C=O | 386 ± 3 | +74 ± 3
CN(O)B(S)CO -> CN1SB1CO.O | 227 ± 9 | +59 ± 2
CN(O)B(S)CO -> C=NB(S)CO.O | 286 ± 2 | -59 ± 2
CN(O)B(S)CO -> CN(S)B(O)CO | 308 ± 2 | -183 ± 2
CN(O)B(S)CO -> CN(CO)B(O)S | 361 ± 2 | -294 ± 2
C=C/C(=C\P)ONC -> C/C=C(\C=P)ONC | 127 ± 2 | -2 ± 2
C=C/C(=C\P)ONC -> C=CC(=O)CP.C=N | 129 ± 2 | -113 ± 2
C=C/C(=C\P)ONC -> CNOC1=CCC1P | 207 ± 2 | +38 ± 2
C=C/C(=C\P)ONC -> C=C/C(O)=C\P.C=N | 297 ± 2 | -72 ± 2
C=C(C)CC#CP(N)NC -> C=C(C)C=C=[C-]P(N)[NH2+]C | 185 ± 3 | +141 ± 3
C=C(C)CC#CP(N)NC -> C#CCC(=C)C.CNP=N | 269 ± 3 | +103 ± 3
C=C(C)CC#CP(N)NC -> CNP(N)C1=CC=C(C)C1 | 288 ± 3 | -135 ± 3
C=C(C)CC#CP(N)NC -> C#CC.C=C=CP(N)NC | 308 ± 3 | +165 ± 3
C=C(C)CC#CP(N)NC -> C=C=C.C=C=CP(N)NC | 316 ± 3 | +171 ± 3
C[C@H]1O[C@H](N)CC1=O -> C=C(O)C(C)OC=N | 208 ± 2 | +61 ± 2
C[C@H]1O[C@H](N)CC1=O -> CC(O)C(=O)CC=N | 228 ± 2 | +48 ± 2
C[C@H]1O[C@H](N)CC1=O -> CC1OC=CC1=O.N | 232 ± 2 | +46 ± 2
C[C@H]1O[C@H](N)CC1=O -> CC(O)C(=O)/C=C/N | 274 ± 2 | +13 ± 2
C[C@H]1O[C@H](N)CC1=O -> C=CC(=O)CC(N)O | 300 ± 2 | +35 ± 2
C[C@H]1O[C@H](N)CC1=O -> CC1=C(O)CC(N)O1 | 310 ± 2 | +46 ± 2
C[C@H]1O[C@H](N)CC1=O -> C[C@H]1O[C@H](N)C=C1O | 321 ± 2 | +42 ± 2
C[C@H]1O[C@H](N)CC1=O -> C/C=C(\O)CC(N)=O | 343 ± 2 | -43 ± 2